Calculated relative energies of isomers, kJ/mol (gas phase, no zero-point energy; best shapes found; ±3 kJ/mol)

CC(Cl)/C=C/C(=O)CN  0
CC(Cl)/C=C\C(=O)CN  3
C/C=C/C=C(\O)C(N)Cl  11
C/C=C/C=C(/CN)OCl  222